Computed barriers and reaction energies (gas phase, no zero-point energy; relative to separate molecules; ±0.6 kcal/mol)

CC#C[CH:1]1C=C(F)[S:2]1 → CC#C/[CH:1]=C/C(F)=[S:2] (ring opening): broken C1–S2; barrier 18.2 kcal/mol, reaction energy -16.6 kcal/mol

F[C:4]1=[CH:3]C([C:2]#C[CH3:1])S1 → F[C@@H:4]1S[C@H]2[C:2](=C=[CH2:1])[C@H:3]21 (rearrangement): broken C1–H5; formed C2–C3, C4–H5; barrier 78.4 kcal/mol, reaction energy 18.4 kcal/mol

* * *

C[C@H]1S[C@@H]1[N:4]=[CH2:3].NC(C(O)=[S:2])=[CH2:1] → C[C@H]1S[C@@H]1[N:4]1[S:2]C(O)=C(N)[CH2:1][CH2:3]1 ([4+2] cycloaddition): formed C1–C3, S2–N4; barrier 20.2 kcal/mol, reaction energy -10.9 kcal/mol

* * *

BCN(C)[OH:1].FN1C[C:2]1=[S:3] → BCN(C)[O:1][C:2]1([SH:3])CN1F (addition): broken O1–H4; formed O1–C2, H4–S3; barrier 21.2 kcal/mol, reaction energy -25.3 kcal/mol